Loss of hydrogen sulfide, calculated barrier and reaction energy (electronic energies, gas phase; products apart; closed-shell steps only; machine-learned potential)

(barrier, reaction energy; kcal/mol)
- C/C(=C/O)C(S)CN → C/C(C=O)=C\CN.S: 32 ± 1, 13 ± 1
- O=CC(O)(O)S → O=CC(=O)O.S: 37 ± 1, 0 ± 1
- C=NC(O)=C=C(C)S → C=NC(=O)C#CC.S: 37 ± 1, 7 ± 1
- CC(C)(C)C(S)(S)Cl → CC(C)(C)C(=S)Cl.S: 43 ± 1, 10 ± 1
- CC=C=C(Cl)N(C)S → CC#C/C(Cl)=N/C.S: 47 ± 2, -2 ± 1
- C[C@@](O)(S)[C@]1(Cl)CC=CC1=N → CC(=O)C1(Cl)CC=CC1=N.S: 51 ± 1, 11 ± 1
- C/C=C(S)/C(S)=N\N → CC=C=C(S)N=N.S: 59 ± 1, 39 ± 1
- CC[C@@H](N)[C@H](P)S → CCC(N)C=P.S: 63 ± 1, 20 ± 1
- C[C@@H](C1=CSC1)[C@](C)(S)CO → C=C(CO)C(C)C1=CSC1.S: 67 ± 1, 21 ± 1
- CC[C@@H](N)[C@H](P)S → CC/C(N)=C/P.S: 70 ± 2, 11 ± 1
- CCC(=C=O)CCS → C=CC(=C=O)CC.S: 74 ± 1, 16 ± 1
- C=C(Cl)C(F)CS → C=C(F)C(=C)Cl.S: 82 ± 1, 18 ± 1